Easiest reactions found, calculated (electronic energies, gas phase; reactants and products apart)

From CNC.COC/C=C/C(C)=O

| product | reaction energy (kcal/mol) | barrier (kcal/mol) | kind |
|---|---|---|---|
| COCC(/C=C(/C)O)N(C)C | -12.5 ± 0.8 | 11.5 ± 0.8 | addition |
| COC/C=C/C(C)(O)N(C)C | -8.0 ± 0.8 | 29.6 ± 0.8 | addition |
| C.COC/C=C/C(=O)N(C)C | -14.8 ± 0.8 | 69.1 ± 0.8 |  |

From CC1=NN=C2CC2C1

| product | reaction energy (kcal/mol) | barrier (kcal/mol) | kind |
|---|---|---|---|
| C=C1N=N[C@@]2(C)C[C@@H]12 | -18.6 ± 0.6 | 20.7 ± 0.7 | [1,5] shift of a group |
| C[C@@H]1C[C@H]2C=C2N=N1 | 27.2 ± 0.6 | 62.5 ± 0.6 | [1,5] hydrogen shift |
| C=C1CC2CC2=NN1 | 3.8 ± 0.6 | 68.2 ± 0.6 | [1,3] hydrogen shift |
| CC1CC2=C(C2)N=N1 | 32.6 ± 0.6 | 69.9 ± 0.6 | [1,5] hydrogen shift |

From C=CC(=O)CCl.C=[N+](C)[O-]

| product | reaction energy (kcal/mol) | barrier (kcal/mol) | kind |
|---|---|---|---|
| CN1CCC(C(=O)CCl)O1 | -32.4 ± 0.8 | 3.7 ± 0.7 | [3+2] cycloaddition |
| C[N+](=O)CC/C=C(\[O-])CCl | 8.3 ± 2.2 | 13.5 ± 0.7 | addition |
| CN1COC(CCl)=CCO1 | -15.3 ± 0.7 | 14.4 ± 0.7 | [4+3] cycloaddition |
| C=[N+]([O-])CC/C=C(\O)CCl | -22.8 ± 0.7 | 46.5 ± 0.7 | addition |
| C=CC(=O)CON(C)CCl | -12.9 ± 0.7 | 50.6 ± 0.8 |  |